Computed reactions, easiest found (gas phase, electronic energies; relative to separate molecules; ±0.8 kcal/mol)

product, barrier, reaction energy (kcal/mol)

CC1ON1C.O=C1CC1CF
C=N[C@H](C)O[C@]1(O)C[C@H]1CF	32.7	-64.2
C[C@H]1ON(C)[C@]2(C[C@@H]2CF)O1	40.5	-40.0